Isomers, calculated energies in kcal/mol (electronic energies, gas phase; best shapes found)

| isomer | energy |
|---|---|
| C=C/C=N/CC(C)(C)OC=O | 0.0 |
| C=C1/C=N\CC(C)(C)OCO1 | 17.4 ± 0.8 |
| C=C=C=NCC(C)(C)OCO | 48.0 ± 0.8 |
| C=C=CN1CC(C)(C)OCO1 | 64.5 ± 0.8 |
| C=C1/C=N/OCOC(C)(C)C1 | 71.9 ± 0.8 |
| C=C=CN(C=C(C)C)OCO | 77.4 ± 0.8 |
| C=C=CN(CC(=C)C)OCO | 79.5 ± 0.8 |

| isomer | energy |
|---|---|
| CN[C@H](N)C[C@@H](N)Cl | 0.0 |
| CN[C@H](N)[C@H](Cl)CN | 4.0 ± 0.6 |
| C[NH2+]C(N)[C-](Cl)CN | 64.6 ± 0.6 |

| isomer | energy |
|---|---|
| CCC1=NSC1(Cl)C(N)N | 0.0 |
| CC/C(=N/S)[C@]1(Cl)N[C@@H]1N | 15.7 ± 2.1 |
| CC/C(N=S)=C(/Cl)C(N)N | 21.7 ± 2.1 |

| isomer | energy |
|---|---|
| C=C1CCCC1CC | 0.0 |
| C=CC(CC)C(=C)C | 16.1 ± 0.3 |
| C/C=C/C1(C)CCC1 | 18.6 ± 0.3 |
| CCCC1CC=C1C | 20.7 ± 0.3 |
| CC[C@H]1[C@H]2CC[C@@]12C | 26.8 ± 0.3 |

| isomer | energy |
|---|---|
| C[C@]12N=CC[C@H]1S2 | 0.0 |
| CC1=NC=CC1S | 0.4 ± 0.5 |
| C=C1N=CCC1S | 3.7 ± 0.5 |
| C1CC2SCC2=N1 | 10.5 ± 0.5 |
| C=C(C=S)/N=C\C | 19.2 ± 0.5 |

| isomer | energy |
|---|---|
| CC(/N=C\CF)C(=O)S | 0.0 |
| C[C@]12N[C@@H](CF)O[C@H]1S2 | 2.3 ± 0.6 |
| CC1=C(S)OC(CF)N1 | 3.5 ± 0.6 |
| CC(=C=S)NC(O)CF | 16.6 ± 0.6 |